[R]C=C=O with imidazole (addition): computed barriers for 12 substituents R (electronic energies, gas phase; relative to separate molecules; lowest routes found; ±3 kJ/mol)

R = cyclopropyl: O=C=CC1CC1.c1c[nH]cn1 → O=C(CC1CC1)C1C=NC=N1

| R | barrier (kJ/mol) | reaction energy (kJ/mol) |
|---|---|---|
| cyclobutyl | 166 | -49 |
| dimethylphosphino | 168 | -30 |
| H | 169 | -46 |
| cyclopropyl | 169 | -48 |
| fluoromethyl | 170 | -45 |
| aminomethyl | 172 | -51 |
| silyl | 175 | -17 |
| carboxymethyl | 176 | -59 |
| propargyl | 180 | -57 |
| 2-thienyl | 181 | -42 |
| difluoromethyl | 181 | -49 |
| oxiranyl | 183 | -47 |